Computed activation energies (gas phase, no zero-point energy; from a machine-learned potential)

# CC(=O)CCC(C)(N)[O-]
→ C=C([O-])CCC(C)(N)O: Ea = 6.8 ± 0.6 kcal/mol
→ C/C([O-])=C\CC(C)(N)O: Ea = 8.0 ± 0.7 kcal/mol
→ CC(=N)[O-].CCC(C)=O: Ea = 29.7 ± 0.6 kcal/mol
→ CC(=O)C[CH-]C(C)(N)O: Ea = 43.8 ± 0.7 kcal/mol
→ [CH2-]C(N)(O)CCC(C)=O: Ea = 43.9 ± 0.6 kcal/mol


# CC(N)([O-])Cc1ccccc1
→ CC(N)=O.[CH2-]c1ccccc1: Ea = 19.5 ± 0.8 kcal/mol
→ CC(N)(O)[CH-]c1ccccc1: Ea = 36.0 ± 0.8 kcal/mol
→ [CH2-]C(N)(O)Cc1ccccc1: Ea = 43.1 ± 0.8 kcal/mol
→ C=C(C)N.[O-]c1ccccc1: Ea = 51.4 ± 0.8 kcal/mol
→ [CH-]=C/C=C\C1=COC(C)(N)C1: Ea = 80.4 ± 0.8 kcal/mol


# CC(N)([O-])CS(C)(=O)=O
→ C=S(=O)([O-])CC(C)(N)O: Ea = 5.2 ± 0.6 kcal/mol
→ C=S(C)(=O)[O-].CC(N)=O: Ea = 11.7 ± 0.6 kcal/mol
→ CC(N)(O)C=S(C)(=O)[O-]: Ea = 34.0 ± 0.6 kcal/mol
→ C=C(C)N.CS(=O)(=O)[O-]: Ea = 45.0 ± 0.6 kcal/mol
→ [CH2-]C(N)(O)CS(C)(=O)=O: Ea = 55.3 ± 0.6 kcal/mol
→ COC(C)(N)CS(=O)[O-]: Ea = 60.1 ± 0.7 kcal/mol


# CC(N)([O-])CF
→ CC([O-])(F)CN: Ea = 29.7 ± 0.4 kcal/mol
→ CC(=N)[O-].CF: Ea = 32.6 ± 0.4 kcal/mol
→ C.N=C([O-])CF: Ea = 38.7 ± 0.4 kcal/mol
→ [CH2-]C(N)(O)CF: Ea = 42.6 ± 0.4 kcal/mol
→ CC(N)(O)[CH-]F: Ea = 42.9 ± 0.4 kcal/mol


# CC(N)([O-])COc1ccccc1
→ CC1(N)CO1.[O-]c1ccccc1: Ea = 20.9 ± 0.8 kcal/mol
→ CC(N)(O)[CH-]Oc1ccccc1: Ea = 41.7 ± 0.8 kcal/mol
→ [CH2-]C(N)(O)COc1ccccc1: Ea = 45.2 ± 0.8 kcal/mol


# C=CCC(C)(N)[O-]
→ C=C[CH2-].CC(N)=O: Ea = 22.4 ± 0.5 kcal/mol
→ C=[C-]CC(C)(N)O: Ea = 23.7 ± 0.5 kcal/mol
→ CC1(N)C[CH-]CO1: Ea = 25.7 ± 0.5 kcal/mol
→ [CH2-]/C=C/C(C)(N)O: Ea = 35.7 ± 0.5 kcal/mol
→ C=CCC([CH2-])(N)O: Ea = 43.0 ± 0.5 kcal/mol


# COCCC(C)(N)[O-]
→ CC(=N)[O-].CCOC: Ea = 26.2 ± 0.6 kcal/mol
→ C.COCCC(=N)[O-]: Ea = 34.3 ± 0.6 kcal/mol
→ [CH2-]C(N)(O)CCOC: Ea = 42.4 ± 0.6 kcal/mol
→ COC[CH-]C(C)(N)O: Ea = 44.0 ± 0.6 kcal/mol


# CC(N)([O-])CCC(=O)O
→ CC(N)(O)C/C=C(\[O-])O: Ea = 5.1 ± 0.7 kcal/mol
→ [CH2-]C(N)(O)CCC(=O)O: Ea = 43.0 ± 0.6 kcal/mol
→ CC(N)(O)[CH-]CC(=O)O: Ea = 43.5 ± 0.6 kcal/mol


# C#CCCC(C)(N)[O-]
→ [CH-]=C=CCC(C)(N)O: Ea = 13.3 ± 0.6 kcal/mol
→ [CH-]=C1CCC(C)(N)O1: Ea = 14.1 ± 0.6 kcal/mol
→ CC1(N)CC[C-]=CO1: Ea = 17.9 ± 0.6 kcal/mol
→ [C-]#CCCC(C)(N)O: Ea = 25.0 ± 0.6 kcal/mol
→ C.C#CCCC(=N)[O-]: Ea = 31.4 ± 0.6 kcal/mol
→ C#CCCC([CH2-])(N)O: Ea = 42.8 ± 0.6 kcal/mol


# C[C@](N)([O-])C[C@H]1CO1
→ CC(N)(O)C[C-]1CO1: Ea = 25.5 ± 0.6 kcal/mol
→ C=CC[O-].CC(N)=O: Ea = 27.2 ± 0.6 kcal/mol
→ C=C([O-])CC(C)(N)O: Ea = 52.4 ± 2.1 kcal/mol
→ CC1(N)C[CH-]OCO1: Ea = 58.8 ± 0.6 kcal/mol


# C=CCCC(C)(N)[O-]
→ [CH2-]/C=C/CC(C)(N)O: Ea = 15.5 ± 0.6 kcal/mol
→ C=[C-]CCC(C)(N)O: Ea = 22.0 ± 0.6 kcal/mol
→ CC1(N)CC[CH-]CO1: Ea = 24.2 ± 0.6 kcal/mol
→ C.C=CCCC(=N)[O-]: Ea = 34.0 ± 0.6 kcal/mol
→ C=CC[CH-]C(C)(N)O: Ea = 42.5 ± 0.6 kcal/mol


# CC(N)([O-])CCO
→ CC(N)=O.[CH2-]CO: Ea = 37.1 ± 0.5 kcal/mol
→ C.N=C([O-])CCO: Ea = 46.5 ± 0.5 kcal/mol
→ CC1(N)CCO1.[OH-]: Ea = 51.4 ± 0.5 kcal/mol
→ CC(N)(O)[CH-]CO: Ea = 51.5 ± 0.5 kcal/mol